Isomers by computed energy, kJ/mol (gas phase, no zero-point energy; best shapes found; machine-learned potential)

isomer,energy
C=CC1(C)CCC(C)=N1,0
C=C1CCC(C)=NC1C,0
C=C1CCC(=C)C(C)N1,26 ± 3
C=CC1(C)CCC(=C)N1,32 ± 3
C=C1CC[C@@]2(C)[C@H](C)N12,72 ± 3
C[C@@H]1CC2=N[C@@]1(C)CC2,296 ± 9

isomer,energy
C/[Si](S)=N/O,0
C[SiH](S)N=O,3 ± 8
C/[Si](S)=N\O,13 ± 8
C/[Si](S)=[NH+]\[O-],17 ± 9
C[SiH]1SN1O,23 ± 8

isomer,energy
CB1CC(C)S1,0
C=C(C)SBC,57 ± 2
C=BSC(C)C,134 ± 2
C[B-]1=CC(C)[SH+]1,188 ± 2

isomer,energy
NC1(CS)CCCC1,0
NCC1(S)CCCC1,8 ± 2
NC[C@@H]1CCC[C@@H]1S,18 ± 2
CCCCC(=S)CN,56 ± 2

isomer,energy
CC(C)C(=S)C(N)=O,0
CC(C)C(=S)C(=N)O,56 ± 2
CC(C)=C1SC1(N)O,132 ± 2
CC(C)C1(S)NC1=O,160 ± 2
CC(C)C1(S)N=C1O,188 ± 2

isomer,energy
C[C@@]12S[C@@H]1CCN2C=S,0
C=C1C(S)CCN1C=S,16 ± 3
SC1=C2CSCN2CC1,27 ± 3
C=C1[C@@H]2CCN1[C@@H](S)S2,76 ± 3
C=C(C=S)N(C=S)CC,94 ± 3
C=CC(S)/C(C)=N/C=S,107 ± 3
C#CC(S)CC/N=C/S,206 ± 3

isomer,energy
C[C@@]1(Cl)COC[C@H](CN)C1,0
C[C@@]1(Cl)COC[C@@H](CN)C1,0
C=C(CN)CC(C)(Cl)CO,50 ± 3
C=C(CN)CC(CO)CCl,70 ± 3

isomer,energy
C[C@@H]1N[C@@H](N)CC1=S,0
C[C@@H]1N[C@@H](N)C=C1S,12 ± 2
CC(N)C(=S)CC=N,49 ± 2
C=C([S-])C(C)NC=[NH2+],72 ± 2
C[C@@H]1N2[C@@H](N)C[C@]12S,133 ± 2

isomer,energy
C=C(N)/C=N\O,0
N[C@@]12C[C@@H]1N2O,192 ± 2
[NH3+][C-]1CC1N=O,329 ± 2

isomer,energy
C[C@@H]1[C@H]2COC(=O)P12,0
C/C=C1/COC(=O)P1,23 ± 2
C/C=C1/COC(O)=P1,67 ± 2
C/C=C(/CO)P=C=O,87 ± 2
C/C=C(/C=O)PC=O,92 ± 2
C=CC(=P)COC=O,101 ± 2
C=C[C@@]12CO[C@]1(O)P2,229 ± 2